Calculated barriers for different R in [R]CBr with hydroxyborane (gas phase, electronic energies; reactants and products apart; lowest routes found; machine-learned potential)

R = acetyl: BO.CC(=O)CBr → CC(=O)C(Br)BO.[H][H]

R,barrier / kJ/mol,reaction energy / kJ/mol
trimethylsilyl,173 ± 2,-15 ± 2
ethynyl,176 ± 2,-4 ± 2
bromo,177 ± 1,-5 ± 1
acetyl,180 ± 2,-1 ± 2
propargyl,181 ± 2,6 ± 2
2-hydroxyethyl,182 ± 2,2 ± 2
isopropenyl,182 ± 2,1 ± 2
H,182 ± 1,8 ± 1
dimethylphosphino,187 ± 2,-6 ± 2
fluoro,188 ± 1,3 ± 1
difluoromethyl,192 ± 2,6 ± 2